Lowest calculated barriers found (gas phase, electronic energies; reactants and products apart; closed-shell steps only)

reaction, reaction energy, barrier (kJ/mol)
CCOC(OC)C(C)C -> C=C.COC(O)C(C)C | 67 ± 2 | 296 ± 2
CCOC(OC)C(C)C -> CC(C)C=O.CCOC | 47 ± 2 | 312 ± 2
CCOC(OC)C(C)C -> C.CC(C)C=O.CC=O | 40 ± 2 | 366 ± 2
CCOC(OC)C(C)C -> C.CCOC(=O)C(C)C | -86 ± 2 | 415 ± 2
CCCC(C)NC#CN(C)C -> CCC[C@H]1C[C@H](N(C)C)[C]N1 | -26 ± 3 | 206 ± 3
CCCC(C)NC#CN(C)C -> C/C=C/CC.CN(C)C=C=N | 35 ± 3 | 210 ± 3
CCCC(C)NC#CN(C)C -> CCC/C=[NH+]/[C-]=C(\C)N(C)C | 91 ± 3 | 317 ± 3
BOC(=C)C.NC(O)=C=C=O -> CC1=[O+][BH2-]OC(=C=C(N)O)C1 | -45 ± 3 | 53 ± 3
C=C/C(=C\C)C(C)CF -> C=C/C(=C\C)C(=C)C.F | 43 ± 3 | 272 ± 3
C=C/C(=C\C)C(C)CF -> C/C=C1\[C@H](CF)C[C@H]1C | 17 ± 3 | 283 ± 9
C=C/C(=C\C)C(C)CF -> C=C[C@]1(CC)C[C@H]1CF | 39 ± 3 | 317 ± 9
C#CC(C)C(=C)NO -> C#C[C-](C)C(=C)[NH2+]O | 183 ± 2 | 296 ± 2
C#CC(C)C(=C)NO -> C#CNO.C=C=CC | 193 ± 2 | 341 ± 2
C#CC(C)C(=C)NO -> C=C1C(C)C(=C)N1O | -45 ± 2 | 348 ± 9
C[C@]1(O)C[C@H](Cl)CN1 -> CC(=O)CC(Cl)CN | 8 ± 2 | 154 ± 2
C[C@]1(O)C[C@H](Cl)CN1 -> CC1=NCC(Cl)C1.O | 29 ± 2 | 208 ± 2